Computed reactions, easiest found (electronic energies, gas phase; reactants and products apart; closed-shell steps only)

CCCOC#CN(O)C(C)C

| product | barrier (kcal/mol) | reaction energy (kcal/mol) |
|---|---|---|
| C=CC.CC(C)N(O)C=C=O | 32.8 ± 0.8 | -13.1 ± 0.8 |
| CCCOC=C=[N+]([O-])C(C)C | 37.5 ± 0.8 | -9.4 ± 0.8 |
| CCCOC(O)=C=NC(C)C | 39.0 ± 0.8 | -50.5 ± 0.8 |
| C=CC.CCCOC=C=NO | 46.3 ± 0.8 | 1.1 ± 0.8 |
| CC(C)N(O)[C]C1CCCO1 | 51.3 ± 0.8 | -24.3 ± 0.8 |

* * *

C=C(F)CC1(F)CC1

| product | barrier (kcal/mol) | reaction energy (kcal/mol) |
|---|---|---|
| C=C(F)C=C1CC1.F | 68.8 ± 0.6 | 20.0 ± 0.6 |
| C=CC(F)CC(=C)F | 72.7 ± 0.6 | -6.3 ± 0.6 |
| C#CCC1(F)CC1.F | 75.3 ± 0.6 | 26.8 ± 0.6 |
| C=C(F)CC1=CC1.F | 76.8 ± 0.6 | 37.2 ± 0.6 |
| C=C=CC1(F)CC1.F | 76.8 ± 0.6 | 26.9 ± 0.6 |
| C=C(F)/C=C(\F)CC | 76.9 ± 2.1 | -11.1 ± 0.6 |

* * *

CBOC1(F)NS1

| product | barrier (kcal/mol) | reaction energy (kcal/mol) |
|---|---|---|
| C[BH-]1OC(F)=[NH+]S1 | 11.5 ± 0.5 | -21.7 ± 0.5 |
| CBO/C(F)=[NH+]\[S-] | 28.7 ± 0.5 | 3.9 ± 0.5 |
| CBOC1=NS1.F | 54.4 ± 0.5 | 20.3 ± 0.5 |

* * *

CCC(S)(CC)CCN(C)C

| product | barrier (kcal/mol) | reaction energy (kcal/mol) |
|---|---|---|
| CCC(=CCN(C)C)CC.S | 67.0 ± 0.8 | 18.7 ± 0.8 |

* * *

N=C[C@@]1(F)C[C@H](Cl)NC(=S)O1

| product | barrier (kcal/mol) | reaction energy (kcal/mol) |
|---|---|---|
| N=C[C@@]1(F)C[C@H](Cl)N=C(S)O1 | 38.0 ± 0.8 | 8.4 ± 0.8 |
| Cl.N=CC1(F)CC=NC(=S)O1 | 42.0 ± 0.8 | 24.0 ± 0.8 |
| Cl.N=CC1(F)C=CNC(=S)O1 | 45.9 ± 0.8 | 14.1 ± 0.8 |
| F[C@]12C=N[C@](S)(N[C@@H](Cl)C1)O2 | 46.5 ± 0.8 | 9.2 ± 0.8 |
| O=C1NC(Cl)C/C(F)=C/NS1 | 56.5 ± 0.8 | 33.3 ± 0.8 |
| F.N=CC1=CC(Cl)NC(=S)O1 | 63.3 ± 0.8 | 12.3 ± 0.8 |
| N=C/C(F)=C\C(Cl)NC(=O)S | 74.3 ± 0.8 | 6.9 ± 0.8 |

* * *

O=NCC(S)S.SC#CC1=CC1

| product | barrier (kcal/mol) | reaction energy (kcal/mol) |
|---|---|---|
| [O-]N(CC(S)S)C1CC1=C=C=[SH+] | 5.9 ± 2.2 | -13.8 ± 2.2 |
| ON(CC(S)S)C(=C=S)C1=CC1 | 11.2 ± 0.8 | -32.9 ± 0.9 |

* * *

CC[Si@@]12C[C@@H]1CN[C@@H]2O

| product | barrier (kcal/mol) | reaction energy (kcal/mol) |
|---|---|---|
| CC[Si@@]1(C=O)C[C@@H]1CN | 38.5 ± 0.6 | 3.7 ± 0.6 |
| CC[Si@]12C=NC[C@H]1C2.O | 44.6 ± 0.6 | 5.0 ± 0.6 |
| CC[Si@@H]1CC=CN[C@@H]1O | 48.8 ± 0.7 | -21.6 ± 0.6 |

* * *

CC(C)(O)C(N)(Cl)OS

| product | barrier (kcal/mol) | reaction energy (kcal/mol) |
|---|---|---|
| CC(C)(O)C(=N)Cl.OS | 43.7 ± 0.7 | 15.8 ± 0.6 |
| CC(C)(O)C(=O)Cl.NS | 44.1 ± 0.7 | 2.3 ± 0.6 |
| C=C(C)C(N)(Cl)OS.O | 72.5 ± 0.6 | 19.8 ± 0.6 |